Calculated reaction path (gas phase, no zero-point energy; from a machine-learned potential, ±4 kJ/mol)

C[Si](C)(C)C1=CC(=O)OC1=O.O=[N+]=O → C[Si](C)(C)C(=C=C(O)O[N+](=O)[O-])C#[O+]

Reactant (Å):
O 0.51 -2.35 -0.08
C 0.74 -1.31 0.43
O 1.72 -1.21 1.47
C 1.76 0.09 1.88
O 2.52 0.42 2.76
C 0.79 0.86 1.10
C 0.17 0.05 0.22
Si -1.19 0.42 -1.07
C -0.47 -0.05 -2.71
C -2.64 -0.64 -0.60
C -1.54 2.24 -0.93
H 0.65 1.92 1.26
H -0.15 -1.09 -2.72
H 0.39 0.57 -2.97
H -1.21 0.08 -3.50
H -3.49 -0.41 -1.25
H -2.95 -0.46 0.43
H -2.41 -1.69 -0.72
H -2.31 2.52 -1.65
H -0.66 2.84 -1.14
H -1.91 2.50 0.06
O 4.53 -1.40 2.61
N 3.70 -1.62 3.33
O 2.94 -1.93 4.09

Transition state (Å), 331 kJ/mol above it:
O 0.45 -2.82 0.07
C 0.33 -1.70 0.12
O 2.15 -1.25 2.13
C 1.77 -0.10 1.90
O 2.17 0.98 2.50
C 0.77 0.46 0.93
C 0.07 -0.34 0.06
Si -1.23 0.27 -1.24
C -0.53 -0.17 -2.90
C -2.79 -0.67 -0.87
C -1.36 2.09 -0.94
H 1.39 1.53 1.75
H -0.37 -1.25 -3.01
H 0.42 0.34 -3.08
H -1.22 0.13 -3.69
H -3.56 -0.39 -1.58
H -3.16 -0.45 0.13
H -2.65 -1.75 -0.96
H -2.08 2.51 -1.64
H -0.41 2.59 -1.09
H -1.71 2.30 0.07
O 4.54 -0.50 3.13
N 3.67 -0.63 3.83
O 2.93 -0.73 4.66

Product (Å), at 198 kJ/mol:
O 2.28 -1.94 -1.82
C 1.65 -1.27 -1.17
O 1.75 -0.92 2.83
C 1.92 0.04 1.92
O 2.69 1.05 2.29
C 1.30 -0.13 0.76
C 0.80 -0.45 -0.43
Si -0.91 0.11 -1.22
C -0.66 -0.18 -3.03
C -2.19 -0.98 -0.45
C -1.04 1.89 -0.74
H 2.68 1.78 1.66
H -0.51 -1.24 -3.26
H 0.17 0.39 -3.44
H -1.56 0.12 -3.57
H -3.17 -0.73 -0.85
H -2.22 -0.85 0.63
H -2.01 -2.04 -0.67
H -1.98 2.28 -1.13
H -0.23 2.49 -1.15
H -1.06 2.02 0.35
O 0.86 -1.18 4.91
N 0.80 -0.41 4.04
O 0.22 0.59 3.80

Changing bonds at start, saddle and product (Å; atoms numbered as listed): C2–O3 1.44, 2.75, 4.02; C6–H12 1.08, 1.48, 2.52; O3–N23 2.75, 2.36, 1.62; O5–H12 2.83, 1.21, 0.96